Easiest reactions found, calculated (gas phase, electronic energies; products apart; closed-shell steps only)

reaction, reaction energy, barrier (kcal/mol)
CC1(OF)CCO1 -> CC1(F)OCCO1 | -95.8 ± 0.5 | 28.1 ± 0.6
CC1(OF)CCO1 -> COC1(F)CCO1 | -73.8 ± 0.5 | 38.1 ± 0.7
CC1(OF)CCO1 -> CC1(F)CCOO1 | -39.6 ± 0.5 | 39.5 ± 0.5
CC1(OF)CCO1 -> C=C.CC(=O)OF | 0.7 ± 0.5 | 59.8 ± 0.5
CC1(OF)CCO1 -> C=C(C)OF.C=O | 19.2 ± 0.5 | 62.9 ± 0.5
C=NC(=C=NC)C(=C)O -> C=C(O)C1=NC/C1=N\C | -10.9 ± 0.6 | 25.2 ± 0.6
C=NC(=C=NC)C(=C)O -> C=C(O)/C(C#N)=N/CC | -37.4 ± 0.6 | 41.1 ± 2.1
C=NC(=C=NC)C(=C)O -> C=N/C(C#N)=C(\O)CC | -42.0 ± 0.6 | 41.2 ± 2.1
C=NC(=C=NC)C(=C)O -> C=C1OCNC1=C=NC | -3.8 ± 0.6 | 48.2 ± 0.6
C=NC(=C=NC)C(=C)O -> C=NC(=C=NC)C(C)=O | -12.9 ± 0.6 | 54.1 ± 0.6
C=C(CO)C(C)(NC)OC -> CO[C@]1(C)N(C)[C@@]1(C)CO | 7.3 ± 0.7 | 70.8 ± 0.7
C=C(CO)C(C)(NC)OC -> C=C(CO)C(=C)OC.CN | 16.4 ± 0.7 | 71.0 ± 0.7
C=C(CO)C(C)(NC)OC -> C/N=C(/C)OC.C=CCO | 12.5 ± 0.7 | 83.5 ± 0.7
C=C(CO)C(C)(NC)OC -> C=CC(C)(NC)OC.C=O | 21.2 ± 0.7 | 90.1 ± 0.7
C=C/C=C/C#[N+]C(C)(C)C -> CC(C)(C)[N+]#CC1C=CC1 | 13.8 ± 0.7 | 44.9 ± 0.7
C=C/C=C/C#[N+]C(C)(C)C -> C=C/C=C/[C]N(C)[C+](C)C | 58.9 ± 2.1 | 95.7 ± 0.7